Calculated reaction path (gas phase, electronic energies; machine-learned potential, ±3 kJ/mol)

O=C1COC(=O)C2=C1N2 → C=O.O=C=C1NC1=C=O (retro-[4+2] cycloaddition)

Start (Å)
O -1.4 -2.2 0.3
C -0.7 -1.2 0.0
C -1.1 0.2 0.5
O -0.0 1.0 1.1
C 1.3 0.7 0.8
O 2.2 1.2 1.4
C 1.4 -0.2 -0.4
C 0.5 -1.1 -0.8
N 0.9 -0.1 -1.8
H -1.6 0.8 -0.3
H -1.8 0.1 1.3
H 0.2 0.7 -1.8

Saddle point (Å), 125 kJ/mol above the start
O -1.5 -2.1 0.2
C -0.7 -1.3 -0.1
C -1.2 0.5 0.4
O -0.2 1.4 0.4
C 1.6 0.5 0.8
O 2.0 0.9 1.8
C 1.6 -0.3 -0.3
C 0.5 -1.1 -0.7
N 0.9 -0.0 -1.6
H -1.9 0.6 -0.4
H -1.6 0.1 1.3
H 0.3 0.7 -1.5

Product (Å), +76 kJ/mol from the start
O -1.6 -2.4 -0.6
C -0.6 -1.7 -0.7
C -1.5 1.0 0.7
O -0.8 1.7 -0.1
C 1.9 0.1 0.9
O 2.3 0.5 1.9
C 1.6 -0.5 -0.2
C 0.6 -1.2 -0.9
N 1.1 -0.0 -1.5
H -2.3 0.5 0.3
H -1.3 1.0 1.8
H 0.5 0.8 -1.4

Bond lengths, start to saddle to product (Å; atoms in order): C2–C3 1.54, 1.96, 3.19; O4–C5 1.37, 2.05, 3.20